[1,3] shift of a group, calculated barrier and reaction energy (electronic energies, gas phase; closed-shell steps only; from a machine-learned potential)

barrier, reaction energy in kcal/mol
CSC(F)=C=CN | CSC#CC(N)F | 42.9 ± 0.5 | -3.2 ± 0.5
C=NC/C=C(\O)SC | C=NCC(C)C(O)=S | 76.9 ± 2.1 | -14.6 ± 0.6
CCON(S)C(F)=C=O | CCO/N=C(\F)C(=O)S | 21.5 ± 0.6 | -47.0 ± 0.6
CCON(S)C(F)=C=O | CCOC(=O)/C(F)=N/S | 23.2 ± 0.6 | -79.2 ± 0.6
FC1(F)OCC2=C1CC=N2 | FC1=C2CC=NC2(F)CO1 | 57.9 ± 0.7 | 12.4 ± 0.7
C=C1O[C@H](Cl)[C@@H]2O[C@H]12 | Cl[C@H]1OC2=C[C@H]1OC2 | 78.2 ± 0.6 | 64.8 ± 2.1
C#CC=C=CCl | C#CC(Cl)C#C | 61.2 ± 2.0 | 7.2 ± 0.4
C=CN1C=CCS1 | C1=CN=CCSC1 | 49.9 ± 2.1 | -10.7 ± 0.5